Substituent effects on [R]C1=CC(=O)OC1=O with methanethiol, computed (electronic energies, gas phase; relative to separate molecules; lowest routes found; ±0.8 kcal/mol)

R = dimethylphosphino: CP(C)C1=CC(=O)OC1=O.CS → CSC(=O)/C=C(\C(=O)O)P(C)C

barrier, kcal/mol
CC(C)(C)C1=CC(=O)OC1=O.CS → CSC(=O)/C=C(\C(=O)O)C(C)(C)C: 37.8
CS.O=C1C=C(c2ccco2)C(=O)O1 → CSC(=O)/C=C(\C(=O)O)c1ccco1: 36.3
CS.O=C1C=C(C(F)(F)F)C(=O)O1 → CSC(=O)/C=C(\C(=O)O)C(F)(F)F: 37.3
CC1=CC(=O)OC1=O.CS → CSC(=O)/C=C(/C)C(=O)O: 36.8
COC(=O)C1=CC(=O)OC1=O.CS → COC(=O)/C(=C/C(=O)SC)C(=O)O: 37.4
C=CC1=CC(=O)OC1=O.CS → C=C/C(=C/C(=O)SC)C(=O)O: 37.4
CS.O=C1C=C([SiH3])C(=O)O1 → CSC(=O)/C=C(/[SiH3])C(=O)O: 36.2
C#CCC1=CC(=O)OC1=O.CS → C#CC/C(=C/C(=O)SC)C(=O)O: 38.1
CP(C)C1=CC(=O)OC1=O.CS → CSC(=O)/C=C(\C(=O)O)P(C)C: 37.6